Calculated reaction energies (gas phase, no zero-point energy; products apart; closed-shell steps only; from a machine-learned potential)

Reactant: OB(O)CC#COC(F)(F)F
Product: C=C=COC(F)(F)F.O=BO
Reaction energy: 85 ± 3 kJ/mol

Reactant: OB(O)CC#COC(F)(F)F
Product: O=C=C(CB(O)O)C(F)(F)F
Reaction energy: -125 ± 3 kJ/mol

Reactant: FCC#CCCF
Product: C=CC#CCF.F
Reaction energy: 47 ± 2 kJ/mol

Reactant: FCC#CCCF
Product: C=C=C(F)CCF
Reaction energy: 2 ± 2 kJ/mol

Reactant: FCC#CCCF
Product: C=C=C=CCF.F
Reaction energy: 80 ± 2 kJ/mol

Reactant: FCC#CCCF
Product: FCCC1=C(F)C1
Reaction energy: 93 ± 2 kJ/mol

Reactant: FCC#CCCF
Product: C#CCF.C=CF
Reaction energy: 117 ± 2 kJ/mol

Reactant: COCC#Cc1cccs1
Product: C=C=Cc1cccs1.C=O
Reaction energy: 35 ± 3 kJ/mol

Reactant: COCC#Cc1cccs1
Product: COC=C=C=C=C/C=C\S
Reaction energy: 203 ± 3 kJ/mol

Reactant: COCC#Cc1cccs1
Product: COCC#CC=C=CC=S
Reaction energy: 205 ± 3 kJ/mol

Reactant: CC#CS(C)=O
Product: [CH2-]C#C[S+](C)O
Reaction energy: 119 ± 2 kJ/mol

Reactant: CC#CS(C)=O
Product: CC12C#S1(C)O2
Reaction energy: 159 ± 2 kJ/mol

Reactant: CC#CS(C)=O
Product: [CH2-][S+](O)C#CC
Reaction energy: 126 ± 2 kJ/mol

Reactant: CC[C@@]1(OC)C[C@H](O[SiH3])C1
Product: CC=C1CC(O[SiH3])C1.CO
Reaction energy: 83 ± 3 kJ/mol

Reactant: CC[C@@]1(OC)C[C@H](O[SiH3])C1
Product: CCC1(OC)CCC1.O=[SiH2]
Reaction energy: 117 ± 3 kJ/mol

Reactant: CCNCC(C)C1(C)NCN1
Product: C=N.CCNCC(C)C(C)=N
Reaction energy: 23 ± 3 kJ/mol

Reactant: CN1NC12CN2
Product: C[N-]NC1=[NH+]C1
Reaction energy: 70 ± 2 kJ/mol

Reactant: CN1NC12CN2
Product: C=NC1(N)CN1
Reaction energy: -173 ± 2 kJ/mol

Reactant: CN1NC12CN2
Product: CN([NH-])C1=[NH+]C1
Reaction energy: 56 ± 2 kJ/mol

Reactant: CN1NC12CN2
Product: CN1N=C1CN
Reaction energy: -44 ± 2 kJ/mol

Reactant: CN1NC12CN2
Product: CN(N)C1=NC1
Reaction energy: -58 ± 2 kJ/mol

Reactant: CN1NC12CN2
Product: CNC1=NN1C
Reaction energy: -58 ± 2 kJ/mol

Reactant: CC[C@]1(N)OCC[C@]1(C)O
Product: CCC(=N)C(C)(O)CCO
Reaction energy: 23 ± 3 kJ/mol

Reactant: CC[C@]1(N)OCC[C@]1(C)O
Product: CC.CC1(O)CCOC1=N
Reaction energy: 40 ± 3 kJ/mol

Reactant: CC[C@H](C)[Si@H](C)O
Product: CCCC.C[SiH]=O
Reaction energy: 166 ± 2 kJ/mol

Reactant: CC[C@H](C)[Si@H](C)O
Product: C.CCC(C)[SiH]=O
Reaction energy: 169 ± 2 kJ/mol

Reactant: CC[C@H](C)[Si@H](C)O
Product: C=[SiH]C(C)CC.O
Reaction energy: 316 ± 2 kJ/mol

Reactant: CC[C@H](C)[Si@H](C)O
Product: C=CCC.C[SiH2]O
Reaction energy: 128 ± 2 kJ/mol

Reactant: CC[C@H](C)[Si@H](C)O
Product: C=C[SiH](C)O.CC
Reaction energy: 90 ± 2 kJ/mol

Reactant: CC[C@H](C)[Si@H](C)O
Product: C=[SiH]O.CCCC
Reaction energy: 218 ± 2 kJ/mol

Reactant: CC[C@H](C)[Si@H](C)O
Product: C.C=C(C)[SiH](C)O
Reaction energy: 74 ± 2 kJ/mol

Reactant: CC[C@H](C)[Si@H](C)O
Product: CCC[Si](C)(C)O
Reaction energy: -54 ± 2 kJ/mol

Reactant: C=NC(C)C#CC
Product: C=C=C1C(C)N1C
Reaction energy: 102 ± 2 kJ/mol

Reactant: C=NC(C)C#CC
Product: CC1C#CCCN1
Reaction energy: 86 ± 2 kJ/mol

Reactant: C=NC(C)C#CC
Product: CC1=CC(C)=NC1
Reaction energy: -180 ± 2 kJ/mol

Reactant: C=NC(C)C#CC
Product: C=NC1(C)C=C1C
Reaction energy: 66 ± 2 kJ/mol

Reactant: C=NC(C)C#CC
Product: C=NC(C)=C=CC
Reaction energy: 0 ± 2 kJ/mol

Reactant: C=NC(C)C#CC
Product: CC1=C2C(C)N2C1
Reaction energy: 206 ± 2 kJ/mol

Reactant: C=NC(C)C#CC
Product: C/C=C1/C=NC1C
Reaction energy: -42 ± 2 kJ/mol

Reactant: N[C@]12CC(N=O)=C(F)[C@H]1C2
Product: CC1C(=N)CC(N=O)=C1F
Reaction energy: -53 ± 3 kJ/mol

Reactant: C=C(C)C#CC
Product: C=C=C=C(C)C
Reaction energy: 42 ± 1 kJ/mol

Reactant: C=C(C)C#CC
Product: C=C(C)C1=CC1
Reaction energy: 85 ± 1 kJ/mol

Reactant: C=C(C)C#CC
Product: CC#CC1CC1
Reaction energy: 42 ± 1 kJ/mol

Reactant: C=C(C)C#CC
Product: C/C=C1C=C/1C
Reaction energy: 106 ± 1 kJ/mol